Calculated reactions, lowest barriers found (electronic energies, gas phase; relative to the pair in contact; products in contact)

Reactant: C=[N+]=[N-].[Br-]
Product: N#N.[CH2-]Br
Barrier: 128 ± 2 kJ/mol
Reaction energy: 54 ± 1 kJ/mol

Reactant: C=[N+]=[N-].[Br-]
Product: C#[N+][NH-].[Br-]
Barrier: 209 ± 1 kJ/mol
Reaction energy: 71 ± 1 kJ/mol

---

Reactant: O=P([O-])(O)O.[N-]=[N+]=CC1CC1
Product: N=NC(OP(=O)([O-])O)C1CC1
Barrier: 152 ± 3 kJ/mol
Reaction energy: -18 ± 3 kJ/mol

Reactant: O=P([O-])(O)O.[N-]=[N+]=CC1CC1
Product: N#N.O=P([O-])(O)OCC1CC1
Barrier: 174 ± 3 kJ/mol
Reaction energy: -203 ± 3 kJ/mol

Reactant: O=P([O-])(O)O.[N-]=[N+]=CC1CC1
Product: O=P(O)(O)C(/N=N\[O-])C1CC1
Barrier: 245 ± 3 kJ/mol
Reaction energy: 162 ± 3 kJ/mol

---

Reactant: C=[N+]([O-])[O-].CF
Product: CC[N+](=O)[O-].[F-]
Barrier: 105 ± 2 kJ/mol
Reaction energy: -72 ± 2 kJ/mol

Reactant: C=[N+]([O-])[O-].CF
Product: C=[N+]([O-])OC.[F-]
Barrier: 117 ± 2 kJ/mol
Reaction energy: 69 ± 2 kJ/mol

---

Reactant: [N-]=[N+]=Cc1ccncc1.[N-]=[N+]=[N-]
Product: N#N.[N-]=N/N=C/c1ccncc1
Barrier: 151 ± 4 kJ/mol
Reaction energy: -108 ± 4 kJ/mol

Reactant: [N-]=[N+]=Cc1ccncc1.[N-]=[N+]=[N-]
Product: [N-]=[N+]=CC1=CC=N[C@@H]2[N-]N=N[C@H]12
Barrier: 182 ± 4 kJ/mol
Reaction energy: 135 ± 4 kJ/mol

Reactant: [N-]=[N+]=Cc1ccncc1.[N-]=[N+]=[N-]
Product: N#N.[N-]=N/C=C1/C=CN=CN=C1
Barrier: 287 ± 4 kJ/mol
Reaction energy: -21 ± 4 kJ/mol

---

Reactant: C=C[O-].[N-]=[N+]=COC(F)(F)F
Product: C=CO.[N-]=[N+]=[C-]OC(F)(F)F
Barrier: 7 ± 3 kJ/mol
Reaction energy: -8 ± 3 kJ/mol

Reactant: C=C[O-].[N-]=[N+]=COC(F)(F)F
Product: C=CO[N-]/N=C/OC(F)(F)F
Barrier: 41 ± 4 kJ/mol
Reaction energy: 27 ± 4 kJ/mol

Reactant: C=C[O-].[N-]=[N+]=COC(F)(F)F
Product: [O-][C@@H]1C[C@@H](OC(F)(F)F)N=N1
Barrier: 74 ± 3 kJ/mol
Reaction energy: -136 ± 3 kJ/mol

---

Reactant: [BH4-].[N-]=[N+]=CCCO
Product: [BH3-]N/N=C/CCO
Barrier: 101 ± 2 kJ/mol
Reaction energy: -155 ± 2 kJ/mol

Reactant: [BH4-].[N-]=[N+]=CCCO
Product: N#N.[BH3-]CCCO
Barrier: 133 ± 2 kJ/mol
Reaction energy: -262 ± 2 kJ/mol

---

Reactant: C=C[O-].C=[N+]=[N-]
Product: C=CO.[CH-]=[N+]=[N-]
Barrier: 25 ± 2 kJ/mol
Reaction energy: 21 ± 2 kJ/mol

Reactant: C=C[O-].C=[N+]=[N-]
Product: C=N[N-]CC=O
Barrier: 58 ± 2 kJ/mol
Reaction energy: -22 ± 2 kJ/mol

Reactant: C=C[O-].C=[N+]=[N-]
Product: [O-]C1CCN=N1
Barrier: 102 ± 2 kJ/mol
Reaction energy: -77 ± 2 kJ/mol

Reactant: C=C[O-].C=[N+]=[N-]
Product: C=C=O.C=N[NH-]
Barrier: 113 ± 2 kJ/mol
Reaction energy: 54 ± 2 kJ/mol

---

Reactant: CC(C)(C)C=[N+]=[N-].C[O-]
Product: CC(C)(C)[C-]=[N+]=[N-].CO
Barrier: 1 ± 3 kJ/mol
Reaction energy: -27 ± 3 kJ/mol

---

Reactant: C=C[O-].CC#CC=[N+]=[N-]
Product: C=CO.CC#C[C-]=[N+]=[N-]
Barrier: 6 ± 3 kJ/mol
Reaction energy: -8 ± 3 kJ/mol

Reactant: C=C[O-].CC#CC=[N+]=[N-]
Product: C=COC(C)=C=CN=[N-]
Barrier: 70 ± 3 kJ/mol
Reaction energy: 45 ± 3 kJ/mol

Reactant: C=C[O-].CC#CC=[N+]=[N-]
Product: C=C=O.CC#C/C=N/[NH-]
Barrier: 94 ± 3 kJ/mol
Reaction energy: 22 ± 3 kJ/mol

---

Reactant: C=[N+]=[N-].[NH4+]
Product: C[N+]#N.N
Barrier: 4 ± 1 kJ/mol
Reaction energy: -28 ± 1 kJ/mol

---

Reactant: C=[N+]=[N-].[CH2-]C#N
Product: CC#N.[CH-]=[N+]=[N-]
Barrier: 19 ± 2 kJ/mol
Reaction energy: -28 ± 2 kJ/mol

Reactant: C=[N+]=[N-].[CH2-]C#N
Product: C=C=N[N-]N=C
Barrier: 99 ± 2 kJ/mol
Reaction energy: 85 ± 2 kJ/mol

Reactant: C=[N+]=[N-].[CH2-]C#N
Product: C=[C-]N=C.N#N
Barrier: 132 ± 2 kJ/mol
Reaction energy: -74 ± 2 kJ/mol

Reactant: C=[N+]=[N-].[CH2-]C#N
Product: C=C1CN=N[N-]1
Barrier: 152 ± 2 kJ/mol
Reaction energy: -84 ± 2 kJ/mol

---

Reactant: C=[NH2+].[N-]=[N+]=C[SiH3]
Product: C=N.N#[N+]C[SiH3]
Barrier: 9 ± 2 kJ/mol
Reaction energy: -21 ± 2 kJ/mol